Calculated reactions, lowest barriers found (gas phase, electronic energies; reactants and products apart; closed-shell steps only; machine-learned potential)

# COC(=C=N)NC(C)S

| product | barrier (kcal/mol) | reaction energy (kcal/mol) |
|---|---|---|
| CO/C(C=N)=[NH+]\C(C)[S-] | 24 ± 1 | -2 ± 1 |
| C/C=N/C(=C=N)OC.S | 44 ± 1 | 12 ± 1 |
| C=CS.COC(=N)C=N | 50 ± 1 | -9 ± 1 |
| CO[C@@H](C#N)N[C@H](C)S | 74 ± 1 | -27 ± 1 |

# CC(=O)O/C(C)=C\C=[N+](C)C

| product | barrier (kcal/mol) | reaction energy (kcal/mol) |
|---|---|---|
| CC(=O)[N+](C)(C)C1C=C(C)O1 | 61 ± 1 | 42 ± 1 |

# C=C1NC1C=N.NC(O)CC=S

| product | barrier (kcal/mol) | reaction energy (kcal/mol) |
|---|---|---|
| C=C1N[C@@H]1[C@@H](N)N[C@@H](O)CC=S | 42 ± 1 | -16 ± 1 |

# C=C(C)C(CC)OC

| product | barrier (kcal/mol) | reaction energy (kcal/mol) |
|---|---|---|
| C=O.CCC=C(C)C | 49 ± 1 | 11 ± 1 |
| C=C.COC=C(C)C | 61 ± 1 | 26 ± 1 |
| CO[C@@H]1[C@H](C)C1(C)C | 82 ± 2 | 9 ± 1 |
| COC1CCC1(C)C | 101 ± 1 | 3 ± 1 |
| CO[C@@H]1CCC[C@H]1C | 108 ± 1 | -13 ± 1 |